Computed activation energies (electronic energies, gas phase; relative to separate molecules; closed-shell steps only; machine-learned potential)

reactant: CC(/C(C)=C(/[O-])[NH2:2])=[CH2:1]
product: CC(=C(C)[CH3:1])C([O-])=[NH:2]
bonds: broken N2–H3; formed C1–H3
barrier: 19 ± 1 kcal/mol

reactant: C=C(/[C:1](C)=[C:2](\N)[O-:3])[CH3:4]
product: [CH2-]C([C@:1]1(C)[C@@H:2](N)[O:3]1)=[CH2:4]
bonds: broken C4–H5; formed C1–O3, C2–H5
barrier: 90 ± 2 kcal/mol

reactant: C=[C:1](/C(C)=C(/[O-])[NH2:3])[CH3:2]
product: C=[C:1]1C(C)=C([O-])[NH:3]1.[CH4:2]
bonds: broken C1–C2, N3–H4; formed C1–N3, C2–H4
barrier: 95 ± 1 kcal/mol


reactant: C/[C:1](O)=C(/O)[CH2:2][CH2:3][OH:4]
product: C[CH:1](O)C(O)=[CH2:2].[CH2:3]=[O:4]
bonds: broken C2–C3, O4–H5; formed C1–H5
barrier: 44 ± 1 kcal/mol

reactant: C/[C:1](O)=[C:2](/O)CC[OH:3]
product: C[C@@:1]1(O)[C@@H:2](O)CC[O:3]1
bonds: broken O3–H4; formed C1–O3, C2–H4
barrier: 78 ± 1 kcal/mol

reactant: C/C(O)=C(/O)[CH2:1][CH2:2][OH:3]
product: C/C(O)=C(/O)[CH3:1].[CH2:2]=[O:3]
bonds: broken C1–C2, O3–H4; formed C1–H4
barrier: 95 ± 1 kcal/mol


reactant: O=[CH:4][S:3][CH:2](Cl)C=[CH2:1]
product: Cl/[CH:2]=C/[CH3:1].O=[C:4]=[S:3]
bonds: broken C2–S3, C4–H5; formed C1–H5
barrier: 41 ± 1 kcal/mol

reactant: Cl[CH:2](C=[CH2:1])[S:3]C=[O:4]
product: Cl/[CH:2]=C/[CH2:1][O:4]C=[S:3]
bonds: broken C2–S3; formed C1–O4
barrier: 43 ± 1 kcal/mol

reactant: C=C[CH:1]([Cl:2])[S:3][CH:4]=O
product: C=C[CH:1]=[S:3].O=[CH:4][Cl:2]
bonds: broken C1–Cl2, S3–C4; formed Cl2–C4
barrier: 45 ± 1 kcal/mol

reactant: C=C[CH:1](Cl)[S:2]C=[O:3]
product: C=C[CH:1](Cl)[O:3]C=[S:2]
bonds: broken C1–S2; formed C1–O3
barrier: 57 ± 1 kcal/mol

reactant: C=[CH:1][CH:2](SC=O)[Cl:3]
product: C=[C:1]=[CH:2]SC=O.[ClH:3]
bonds: broken C1–H4, C2–Cl3; formed Cl3–H4
barrier: 59 ± 2 kcal/mol

reactant: O=[CH:5][S:4][CH:3](Cl)[CH:2]=[CH2:1]
product: O=[CH:5][CH2:1][CH2:2][C:3](Cl)=[S:4]
bonds: broken C3–H6, S4–C5; formed C1–C5, C2–H6
barrier: 64 ± 1 kcal/mol


reactant: C=C[C@@H](C)[C@:1]1([OH:2])C[CH:3]=C(C)[O:4]1
product: C=CC(C)[C:1](C[CH2:3]C(C)=[O:4])=[O:2]
bonds: broken C1–O4, O2–H5; formed C3–H5
barrier: 39 ± 1 kcal/mol

reactant: C=C[C@@H](C)[C@:1]1([OH:2])CC=C(C)[O:3]1
product: C=CC(C)[C:1](C/C=C(/C)[OH:3])=[O:2]
bonds: broken C1–O3, O2–H4; formed O3–H4
barrier: 45 ± 1 kcal/mol

reactant: CC1=CC[C@:3]([C@H:2](C)C=[CH2:1])([OH:4])O1
product: C/[CH:2]=C/[CH3:1].CC1=CC[C:3](=[O:4])O1
bonds: broken C2–C3, O4–H5; formed C1–H5
barrier: 46 ± 1 kcal/mol

reactant: C=C[C@@H](C)[C@:1]1(O)[CH2:2][CH:3]=C(C)[O:4]1
product: C=CC(C)/[C:1](O)=[CH:2]\[CH2:3]C(C)=[O:4]
bonds: broken C1–O4, C2–H5; formed C3–H5
barrier: 73 ± 1 kcal/mol

reactant: C=C[C@@H](C)[C@]1(O)CC=[C:1]([CH3:2])[O:3]1
product: C=CC(C)C(O)(CC=[C:1]=[CH2:2])[OH:3]
bonds: broken C1–O3, C2–H4; formed O3–H4
barrier: 88 ± 1 kcal/mol


reactant: O=CCN=[N+]=[N-:1].[FH:2]
product: O=CCN=[N+]=[NH:1].[F-:2]
bonds: broken F2–H3; formed N1–H3
barrier: 55 ± 1 kcal/mol


reactant: C[P:2](C)C.N#CCCN=[N+]=[N-:1]
product: C[P:2](C)(C)=[N:1]/N=N/CCC#N
bonds: formed N1–P2
barrier: 11 ± 1 kcal/mol

reactant: C[P:3](C)C.N#CCC[N:1]=[N+:2]=[N-]
product: C[P:3](C)(C)=[N:1]CCC#N.N#[N:2]
bonds: broken N1–N2; formed N1–P3
barrier: 23 ± 1 kcal/mol

reactant: C[P:2](C)[CH3:3].N#CCCN=[N+]=[N-:1]
product: C[PH:2]C.N#CCC/N=N/[N:1]=[CH2:3]
bonds: broken P2–C3, C3–H4; formed N1–C3, P2–H4
barrier: 62 ± 1 kcal/mol


reactant: C[N:1]=[N+]=[N-:2].c1n[cH:4][cH:3][nH]1
product: C[N:1]1N=[N:2][C@@H:3]2NC=N[C@H:4]12
bonds: formed N1–C4, N2–C3
barrier: 26 ± 1 kcal/mol

reactant: C[N:1]=[N+]=[N-:2].c1c[n:3][cH:4][nH]1
product: C[N:1]1N=[N:2][CH:4]2NC=C[N:3]12
bonds: formed N1–N3, N2–C4
barrier: 44 ± 1 kcal/mol


reactant: NCC[SH:1].[NH2:2][NH2:3]
product: NCC[S:1][NH2:3].[NH3:2]
bonds: broken S1–H4, N2–N3; formed S1–N3, H4–N2
barrier: 53 ± 1 kcal/mol


reactant: CN=[N+:1]=[N-:2].[N+](#[CH:3])[O-:4]
product: C/N=[N+:1]1/[N:2]=[CH:3][N-][O:4]1
bonds: formed N1–O4, N2–C3
barrier: 21 ± 1 kcal/mol

reactant: C[N:1]=[N+:2]=[N-].[O-][N+]#[CH:3]
product: C/[N:1]=[CH:3]\N=O.N#[N:2]
bonds: broken N1–N2; formed N1–C3
barrier: 24 ± 1 kcal/mol

reactant: N(=[N+]=[N-:2])[CH3:1].[N+](#[CH:3])[O-:4]
product: N(/N=[N:2]\[CH:3]=N/[OH:4])=[CH2:1]
bonds: broken C1–H5; formed N2–C3, H5–O4
barrier: 36 ± 1 kcal/mol

reactant: [N+](#[CH:4])[O-:5].[N+](=[N:2][CH3:1])=[N-:3]
product: N(=[CH:4]/[N:3]=[N+]=[N-:2])/[O:5][CH3:1]
bonds: broken C1–N2; formed C1–O5, N3–C4
barrier: 80 ± 1 kcal/mol


reactant: C[C:1](NCS)=[O:2].[SH2:3]
product: C[C:1](NCS)([OH:2])[SH:3]
bonds: broken S3–H4; formed C1–S3, O2–H4
barrier: 28 ± 1 kcal/mol

reactant: C[C:2](=O)[NH:1]CS.[SH2:3]
product: C[C:2](=O)[SH:3].SC[NH2:1]
bonds: broken N1–C2, S3–H4; formed N1–H4, C2–S3
barrier: 38 ± 1 kcal/mol


reactant: OCCC[SH:1].O[CH:3]=[CH2:2]
product: OCCC[S:1][CH:3](O)[CH3:2]
bonds: broken S1–H4; formed S1–C3, H4–C2
barrier: 44 ± 1 kcal/mol

reactant: O[CH:3]=[CH2:2].SCCC[OH:1]
product: O[CH:3]([O:1]CCCS)[CH3:2]
bonds: broken O1–H4; formed O1–C3, H4–C2
barrier: 47 ± 1 kcal/mol

reactant: C(=[CH2:2])[OH:3].OCCC[SH:1]
product: OCCC[S:1][CH2:2][CH-][OH2+:3]
bonds: broken S1–H4; formed S1–C2, H4–O3
barrier: 60 ± 1 kcal/mol

reactant: O[CH:3]=[CH2:2].SCCC[OH:1]
product: O[CH2:3][CH2:2][O:1]CCCS
bonds: broken O1–H4; formed O1–C2, H4–C3
barrier: 66 ± 1 kcal/mol


reactant: CC[SiH2:1][C:2](C)(CC)[CH3:3]
product: CC[C:2](C)=[CH2:3].CC[SiH3:1]
bonds: broken Si1–C2, C3–H4; formed Si1–H4
barrier: 83 ± 1 kcal/mol

reactant: CC[SiH2][C:1](CC)([CH3:2])[CH3:3]
product: CC[SiH2][C:1](CC)=[CH2:3].[CH4:2]
bonds: broken C1–C2, C3–H4; formed C2–H4
barrier: 89 ± 2 kcal/mol

reactant: CCC(C)(C)[SiH2:3][CH2:2][CH3:1]
product: CCC(C)(C)[SiH:3]=[CH2:2].[CH4:1]
bonds: broken C1–C2, Si3–H4; formed C1–H4
barrier: 95 ± 2 kcal/mol

reactant: CCC(C)(C)[SiH2:3][CH2:2][CH3:1]
product: CCC(C)(C)[SiH:3]([CH3:1])[CH3:2]
bonds: broken C1–C2, Si3–H4; formed C1–Si3, C2–H4
barrier: 113 ± 2 kcal/mol

reactant: CC[C:4](C)(C)[SiH2:3][CH2:2][CH3:1]
product: CC[C:4](C)(C)[CH2:2][SiH2:3][CH3:1]
bonds: broken C1–C2, Si3–C4; formed C1–Si3, C2–C4
barrier: 116 ± 2 kcal/mol